Loss of methylamine: 5 computed examples (gas phase, electronic energies; products apart; closed-shell steps only; machine-learned potential, ±0.6 kcal/mol)

reaction energy, barrier in kcal/mol
CNCNCC(C)(C)C | C=NCC(C)(C)C.CN | 15.0 | 56.2
C=C(C(C)C)C(N)NC | C=C(C=N)C(C)C.CN | 11.1 | 54.3
N=CC(O)(C=O)CN | CN.N=CC(=O)C=O | 24.5 | 98.0
CN[C@](C)(N)[C@@H](C)N | CC(=N)C(C)N.CN | 15.1 | 57.6
CC/C(=C\Cl)C(O)NC | CC/C(C=O)=C\Cl.CN | 9.3 | 36.8